Hydrogen shift: 6 computed examples (gas phase, electronic energies; closed-shell steps only; machine-learned potential)

(reaction energy, barrier; kJ/mol)
CNC1=C(C)NC(C)C1 | CNC1=C(C)[NH2+]C(C)[CH-]1 | 194 ± 3 | 291 ± 3
NC1=C=C(F)O[SiH](F)C1 | NC1=C[C-](F)[O+]=[Si](F)C1 | -42 ± 3 | 227 ± 3
NC1(N)C(=S)COC1=S | NC1(N)C(=S)C=[O+]C1[S-] | 159 ± 9 | 331 ± 3
C1=COCO1 | C1=[O+][CH-]OC1 | 192 ± 8 | 290 ± 1
C[C@]1(F)C[C@](F)(Br)O1 | C[C@]1(F)[CH-][C@](F)(Br)[OH+]1 | 320 ± 2 | 405 ± 2
NC1CCCNP1S | N[C-]1CCC[NH2+]P1S | 278 ± 2 | 300 ± 2